Calculated reactions, lowest barriers found (gas phase, no zero-point energy; products apart, ions in contact; ±0.6 kcal/mol)

# [OH2+]/N=C\Cc1ccco1

| product | barrier (kcal/mol) | reaction energy (kcal/mol) | kind |
|---|---|---|---|
| C#N.C=C1C=CC=[O+]1.O | 14.0 | -29.4 |  |

---

# NC1=CCCC(=O)O1

| product | barrier (kcal/mol) | reaction energy (kcal/mol) | kind |
|---|---|---|---|
| NC(=O)C1CCC1=O | 41.8 | +2.1 | [1,3] shift of a group |
| N=C=CCCC(=O)O | 55.2 | +15.2 |  |
| C=C=O.C=CC(N)=O | 57.9 | +29.2 | retro-[4+2] cycloaddition |
| NC(=O)CCC=C=O | 58.5 | +6.1 |  |
| N=C1CCCC(=O)O1 | 64.1 | -6.2 | [1,3] hydrogen shift |
| NC(=O)/C=C\CC=O | 69.6 | +6.7 |  |

---

# O=C(O)C/C=N/[OH2+]

| product | barrier (kcal/mol) | reaction energy (kcal/mol) | kind |
|---|---|---|---|
| O.[OH+]=C1CC=NO1 | 4.0 | -14.4 | loss of water |
| O=C(O)C/C=[NH+]/O | 14.6 | -30.9 | [1,2] hydrogen shift |
| O.[O+]#CC/C=N/O | 25.2 | +2.5 | loss of water |
| O.O=C(O)C1C=[NH+]1 | 26.9 | -10.8 | loss of water |